Loss of ethylene, calculated barrier and reaction energy (electronic energies, gas phase; products apart; closed-shell steps only; from a machine-learned potential, ±3 kJ/mol)

barrier, reaction energy in kJ/mol
CCC=C=C=CC(N)CC | C=C.CCC=C=C/C=C/N | 245 | 67
CCN(S)C#CN(N)C=O | C=C.NN(C=O)C=C=NS | 209 | 31
CCN(S)C1(C)CO1 | C=C.CC1(NS)CO1 | 334 | 92
CCOC(Cl)(Cl)C(O)Cl | C=C.OC(Cl)C(O)(Cl)Cl | 266 | 84
C=C(CCl)SCC | C=C.CC(=S)CCl | 189 | 92
C#C/C(=C/C)C(C)(CC)NC | C#C/C(CC)=C(/C)NC.C=C | 257 | 67